Calculated reaction energies (electronic energies, gas phase; reactants and products apart; closed-shell steps only; machine-learned potential, ±0.6 kcal/mol)

Reactions of N[C@H](Cl)C[C@@](N)([SiH3])[C@]1(N)CO1
1. Cl.N=CC[C@@](N)([SiH3])[C@]1(N)CO1; ΔE 15.6 kcal/mol  (loss of hydrogen chloride)
2. N=C(CO)[C@](N)([SiH3])C[C@H](N)Cl; ΔE -14.8 kcal/mol
3. N/C(=C/O)[C@](N)([SiH3])C[C@H](N)Cl; ΔE -8.3 kcal/mol
4. N[C@H](Cl)C[C@@](N)([SiH3])[C@]1([NH3+])[CH-]O1; ΔE 69.0 kcal/mol  ([1,3] hydrogen shift)

* * *

Reactions of B1C=N1.O=C=NC#CO
1. O=C=NC(=C=O)C1BN1; ΔE -57.2 kcal/mol  (addition)
2. O=C1C=NBN1C#CO; ΔE -64.5 kcal/mol
3. O=C=NC(=C=O)[NH+]1[BH-]=C1; ΔE -19.0 kcal/mol  (addition)
4. B1C=N1.O=C=CN=C=O; ΔE -29.7 kcal/mol  (hydrogen shift, carried by another molecule)

* * *

Reactions of C=N/C(CC#N)=N\CO
1. C/N=C(CC#N)\N=C/O; ΔE -14.8 kcal/mol  ([1,5] hydrogen shift)

* * *

Reactions of CCSC(O)F.OCC1CC=N1
1. CCS.O=CF.OCC1CC=N1; ΔE 5.3 kcal/mol
2. CCS[C@H](F)O/C=N\[C@@H](C)CO; ΔE -24.5 kcal/mol

* * *

Reactions of CN1CCC(=O)C(=O)O1
1. CN1CCC1=O.O=C=O; ΔE -52.9 kcal/mol  (loss of carbon dioxide)
2. C=NCCC(=O)C(=O)O; ΔE -29.6 kcal/mol
3. C/N=C/CC(=O)C(=O)O; ΔE -33.0 kcal/mol
4. C/N=C\CC(=O)C(=O)O; ΔE -28.5 kcal/mol
5. O=C1ON2CCC1(O)C2; ΔE -8.9 kcal/mol

* * *

Reactions of C#CNOC=O.CCC1=C(P)C1
1. CC[C@H]1C[C@]1(P)C=C=NOC=O; ΔE -59.9 kcal/mol  (addition)
2. CC[C@]1(C=C=NOC=O)C[C@@H]1P; ΔE -60.8 kcal/mol  (addition)
3. CCC1=C(P)C=C(NOC=O)C1; ΔE -96.1 kcal/mol
4. C#CNO.CCC1=C(PC=O)C1; ΔE 10.0 kcal/mol
5. C#CNOCOPC1=C(CC)C1; ΔE -10.8 kcal/mol  (addition)

* * *

Reactions of C[C@]1(Cl)[C@@H](N)CC[C@H]1S
1. C=C1[C@@H](N)CC[C@H]1S.Cl; ΔE 23.1 kcal/mol  (loss of hydrogen chloride)
2. C[C@@H]1C(=S)CC[C@@H]1N.Cl; ΔE 16.6 kcal/mol  (loss of hydrogen chloride)
3. C[C@]1(Cl)C=CC[C@H]1S.N; ΔE 15.7 kcal/mol  (loss of ammonia)
4. C[C@@]1(Cl)C=CC[C@@H]1N.S; ΔE 19.9 kcal/mol  (loss of hydrogen sulfide)
5. C[C@H](Cl)[C@@H](N)CCC=S; ΔE 17.8 kcal/mol
6. CC[C@H](N)[C@](C)(Cl)C=S; ΔE 20.1 kcal/mol
7. C[C@@H](Cl)[C@H](S)CCC=N; ΔE 15.4 kcal/mol
8. CC[C@@H](S)[C@@](C)(Cl)C=N; ΔE 15.6 kcal/mol
9. C[C@]1(Cl)C[C@@H](N)C[C@H]1S; ΔE 6.9 kcal/mol

* * *

Reactions of C=NC1(CCl)N=C(C)ON1
1. C=N.Cc1nc(CCl)no1; ΔE -4.1 kcal/mol
2. C#N.CC1N=C(CCl)NO1; ΔE 11.9 kcal/mol  (loss of hydrogen cyanide)
3. C[C@]12C=N[C@](CCl)(NO1)N2; ΔE 5.9 kcal/mol
4. C=NC1(CCl)N=C(C)[NH+]1[O-]; ΔE 46.4 kcal/mol  ([1,2] shift of a group)
5. C=NC1(CCl)NOC(=C)N1; ΔE 16.6 kcal/mol  ([1,3] hydrogen shift)